Computed reactant, transition state and product (gas phase, no zero-point energy; from a machine-learned potential, ±0.6 kcal/mol)

C=CC(N)P(C)CS → C=CC(N)[PH]1(C)CS1

Reactant (Å):
C 0.643 2.719 -0.940
C -0.033 1.759 -0.310
C 0.586 0.552 0.321
N 2.036 0.558 0.189
P -0.156 -1.014 -0.400
C 0.464 -2.202 0.863
C -1.902 -0.931 0.209
S -3.053 -0.127 -0.940
H 0.121 3.553 -1.386
H 1.721 2.705 -1.002
H -1.113 1.814 -0.260
H 0.348 0.553 1.392
H 2.447 -0.204 0.711
H 2.300 0.436 -0.782
H 0.009 -3.177 0.688
H 1.541 -2.323 0.761
H 0.235 -1.882 1.881
H -2.235 -1.951 0.403
H -1.968 -0.377 1.149
H -2.492 -0.595 -2.062

Transition state (Å), 34.6 kcal/mol above it:
C 0.389 2.813 -0.767
C -0.210 1.797 -0.151
C 0.510 0.569 0.322
N 1.899 0.552 -0.102
P -0.381 -0.985 -0.164
C 0.599 -2.281 0.681
C -2.094 -0.895 0.392
S -2.762 -0.249 -1.181
H -0.186 3.669 -1.088
H 1.453 2.820 -0.951
H -1.280 1.812 0.012
H 0.494 0.555 1.418
H 2.411 -0.221 0.297
H 1.974 0.505 -1.110
H 0.075 -3.229 0.586
H 1.578 -2.382 0.213
H 0.723 -2.043 1.738
H -2.484 -1.874 0.669
H -2.220 -0.208 1.231
H -0.989 -0.856 -1.560

Product (Å), at 18.2 kcal/mol:
C -0.132 2.590 0.235
C 0.208 1.402 0.728
C 0.981 0.371 -0.047
N 1.537 0.878 -1.274
P -0.139 -1.111 -0.178
C 0.062 -1.923 1.442
C -1.805 -0.743 -0.613
S -1.379 -0.158 -2.289
H -0.705 3.288 0.828
H 0.164 2.888 -0.758
H -0.095 1.124 1.731
H 1.795 -0.002 0.583
H 2.221 0.231 -1.644
H 0.783 0.928 -1.958
H -0.566 -2.812 1.482
H 1.100 -2.213 1.598
H -0.242 -1.249 2.241
H -2.450 -1.621 -0.578
H -2.201 0.035 0.041
H 0.363 -2.034 -1.087

Bond lengths, start to saddle to product (Å; atoms in order): S8–H20 1.34, 1.91, 2.83; P5–S8 3.08, 2.69, 2.63; P5–H20 2.90, 1.53, 1.39